Isomers, calculated energies in kJ/mol (gas phase, electronic energies; best shapes found; ±2 kJ/mol)

C[C@H](S)[C@@H]1CSCCO1 < C[C@@H]1SCCO[C@H]1CS < C=CSC[C@H](O)[C@H](C)S < C=C(OCCS)C(C)S < C[C@H](S)[C@@H]([O-])C[S+]1CC1
0, 19, 43, 67, 272

CC(=O)C(C)C(=O)Cl < CC(CC=O)C(=O)Cl < C/C=C/COC(=O)Cl < C/C(=C\CO)C(=O)Cl < C[C@H](C(=O)Cl)[C@@H]1CO1 < C/C(=C(/O)Cl)C1CO1
0, 15, 49, 63, 114, 172